Calculated reaction path (gas phase, electronic energies; from a machine-learned potential, ±0.7 kcal/mol)

C=[B-]1C(C)=[O+]C(C)(C)C1C → C=C1OC(C)(C)C(C)B1C ([1,4] hydrogen shift)

25
reactant, positions in Å
C -2.14 0.58 0.45
C -0.67 0.90 0.14
B -0.26 0.31 -1.30
C -0.56 0.67 -2.69
C 0.57 -0.91 -0.96
C 1.12 -2.02 -1.77
O 0.82 -1.01 0.32
C 0.34 0.21 1.06
C 1.59 1.05 1.25
C -0.17 -0.32 2.38
H -2.34 -0.48 0.36
H -2.44 0.91 1.44
H -2.77 1.09 -0.28
H -0.52 1.97 0.22
H -1.13 1.54 -2.99
H -0.19 0.08 -3.52
H 0.94 -1.84 -2.83
H 2.19 -2.12 -1.59
H 0.65 -2.96 -1.48
H 1.96 1.39 0.28
H 1.35 1.93 1.85
H 2.37 0.48 1.75
H -0.99 -1.02 2.24
H -0.52 0.50 2.99
H 0.63 -0.83 2.92

25
transition state, 49.3 kcal/mol above the reactant
C -2.15 0.24 0.61
C -0.77 0.78 0.22
B -0.29 0.25 -1.20
C -0.11 0.51 -2.67
C 0.43 -1.04 -0.83
C 0.68 -1.97 -1.85
O 0.82 -1.08 0.44
C 0.39 0.21 1.08
C 1.60 1.13 1.02
C 0.05 -0.16 2.51
H -2.18 -0.84 0.55
H -2.43 0.53 1.63
H -2.91 0.63 -0.06
H -0.77 1.87 0.33
H -0.74 1.14 -3.29
H 0.93 0.56 -3.01
H 0.38 -0.93 -2.78
H 1.50 -2.67 -1.77
H -0.21 -2.40 -2.31
H 1.85 1.37 -0.01
H 1.38 2.06 1.54
H 2.46 0.66 1.50
H -0.74 -0.91 2.54
H -0.29 0.73 3.04
H 0.93 -0.55 3.01

25
product, -19.5 kcal/mol relative to the reactant
C -2.01 0.31 0.51
C -0.57 0.74 0.16
B -0.25 0.07 -1.22
C -0.67 0.52 -2.65
C 0.56 -1.20 -0.83
C 0.98 -2.22 -1.59
O 0.79 -1.20 0.53
C 0.50 0.12 1.08
C 1.78 0.94 1.01
C 0.09 -0.11 2.52
H -2.11 -0.78 0.52
H -2.31 0.67 1.49
H -2.72 0.71 -0.22
H -0.51 1.82 0.18
H -1.67 0.98 -2.65
H 0.02 1.31 -2.96
H -0.64 -0.26 -3.40
H 1.52 -3.06 -1.19
H 0.75 -2.20 -2.65
H 2.08 1.08 -0.03
H 1.62 1.93 1.45
H 2.58 0.43 1.53
H -0.76 -0.78 2.58
H -0.16 0.84 3.00
H 0.92 -0.56 3.07

Bond lengths, start to saddle to product (Å; atoms in order): C6–H17 1.09, 1.43, 3.11; C4–H17 2.93, 1.52, 1.09